Lowest calculated barriers found (gas phase, no zero-point energy; reactants and products apart; closed-shell steps only)

Reactions of C=COC.ClCC1CN1
  CO[C@@H](C)N1C[C@H]1CCl   barrier 53.3 ± 0.6 kcal/mol, ΔE -22.1 ± 0.6 kcal/mol  (addition)
  CO[C@@H](C)[C@@]1(CCl)CN1   barrier 86.0 ± 0.7 kcal/mol, ΔE -25.3 ± 0.6 kcal/mol  (addition)
  COCCN1CC1CCl   barrier 86.4 ± 0.7 kcal/mol, ΔE -14.5 ± 0.6 kcal/mol  (addition)
  COCCC1(CCl)CN1   barrier 99.3 ± 0.8 kcal/mol, ΔE -22.3 ± 0.6 kcal/mol  (addition)

---

Reactions of CN.[SiH3]C1CN1
  C.N[SiH2]C1CN1   barrier 78.5 ± 0.4 kcal/mol, ΔE -35.0 ± 0.4 kcal/mol
  NC[SiH2]C1CN1.[H][H]   barrier 85.1 ± 0.5 kcal/mol, ΔE 7.1 ± 0.4 kcal/mol

---

Reactions of CN.COCC1CN1
  CNCC(N)COC   barrier 58.2 ± 0.6 kcal/mol, ΔE -31.2 ± 0.6 kcal/mol
  COCC(CN)CN   barrier 93.6 ± 2.1 kcal/mol, ΔE -35.6 ± 0.6 kcal/mol

---

Reactions of CN.FC(F)C1CN1
  CNCC(N)C(F)F   barrier 59.4 ± 0.6 kcal/mol, ΔE -31.4 ± 0.6 kcal/mol
  CNC(CN)C(F)F   barrier 60.6 ± 0.6 kcal/mol, ΔE -31.4 ± 0.6 kcal/mol